Loss of methane, calculated (gas phase, no zero-point energy; products apart; closed-shell steps only; machine-learned potential, ±2 kJ/mol)

(reaction energy; kJ/mol)
CC/C(C)=C(\CC)C1(F)CC1>>C.C=C(/C(C)=C/C)C1(F)CC1  +71
C=C(C)C(C)(N)N(C)C>>C.C=C(C)C(=N)N(C)C  +15
CCC(C)(OC)C(C)(C)O>>C.CCC(C)(OC)C(C)=O  +24
CC(=C=C=S)NC(C)C>>C.CC(C)N=C=C=C=S  +81
CP1COCCN1>>C.C1COCP=N1  +111
CPNCC(C)(N)F>>C.CPNCC(=N)F  +79